Calculated reactions (electronic energies, gas phase; relative to separate molecules; ±3 kJ/mol)

reaction, barrier (kJ/mol)
CS(=O)CC(N)=O.O=CO -> C[S+](/C=C(/N)[O-])OC(O)O | 167
CS(=O)CC(N)=O.O=CO -> CS(=O)CC(=N)OC(O)O | 188
CS(=O)CC(N)=O.O=CO -> [CH2-][S+](CC(N)=O)OC(O)O | 191
CS(=O)CC(N)=O.O=CO -> CS(=O)CC(=O)NC(O)O | 219
C#[N+][O-].COC(=O)CC(N)=O -> COC(=O)CC1(N)OC=NO1 | 91
C#[N+][O-].CC(=O)NC(C)=O -> CC(=O)NC1(C)OC=NO1 | 93